[4+2] cycloaddition: 10 computed examples (electronic energies, gas phase; relative to separate molecules; machine-learned potential, ±0.9 kcal/mol)

(reaction energy, barrier; kcal/mol)
C#CC#CC=S.O=NC1=C(F)C1>>FC12CC1=NOC=C2C#CC=S  -73.6  17.0
S=C=NCCCl.c1ccoc1>>ClCC/N=C1\S[C@@H]2C=C[C@H]1O2  +2.5  23.4
C1=CCC=C1.CN(C)CN=C=S>>CN(C)CN1C(=S)[C@@H]2C=C[C@H]1C2  -13.9  30.4
C=CC(=C)OC.S=C=NCc1cccs1>>COC1=CC[C@@H]2C=CS[C@]2(CN=C=S)C1  -23.9  33.1
C=C(C)CN=C=S.C=C/C=C\OC>>C=C(C)CN1CC=CC(OC)C1=S  -26.7  33.5
CN=C=S.Nc1ccccc1>>CN1C(=S)[C@H]2C=C[C@]1(N)C=C2  +18.4  38.0
CCCN=C=S.c1c[nH]cn1>>CCCN1C(=S)[C@@H]2N=C[C@H]1N2  +13.5  38.1
C#CCCN=C=S.Nc1ccccc1>>C#CCCN1C(=S)[C@H]2C=C[C@]1(N)C=C2  +15.7  38.4
C=C/C=C/OC.[SiH3]CN=C=S>>COC1C=CCC(=S)N1C[SiH3]  -31.1  40.4
S=C=NCc1ccccc1.c1ccncc1>>S=C=NC[C@]12C=C[C@H](C=C1)[C@@H]1C=CC=N[C@@H]12  +30.1  50.5